Easiest reactions found, calculated (gas phase, no zero-point energy; products apart, ions in contact; from a machine-learned potential)

**ClC12COC=C=C1CO2**

| product | barrier (kcal/mol) | reaction energy (kcal/mol) | kind |
|---|---|---|---|
| C=C(Cl)OCC#CC=O | 27.2 ± 0.7 | -24.4 ± 0.7 |  |
| C#CC1=C(Cl)OC1.C=O | 40.8 ± 0.8 | 4.7 ± 0.7 | retro-[4+2] cycloaddition |
| C1=CC2=C(C=[O+]1)OC2.[Cl-] | 51.5 ± 0.7 | -5.5 ± 0.6 | loss of chloride |
| C#C[C@H]1CO[C@]1(Cl)C=O | 54.2 ± 0.7 | -27.2 ± 0.7 |  |
| ClC12COC=CC1=CO2 | 69.8 ± 0.7 | -36.9 ± 0.6 | [1,3] hydrogen shift |


**C1S[C@H]2P[C@@H]12**

| product | barrier (kcal/mol) | reaction energy (kcal/mol) | kind |
|---|---|---|---|
| C1=[PH]=CSC1 | 42.1 ± 2.0 | 32.0 ± 2.0 | ring opening |
| SCC1C=P1 | 48.2 ± 0.3 | 8.6 ± 0.3 |  |
| C=CC1PS1 | 49.2 ± 2.0 | -19.3 ± 0.3 |  |
| P=CC1CS1 | 54.9 ± 2.0 | -3.5 ± 0.4 |  |
| C1SP2CC12 | 59.8 ± 0.4 | -22.7 ± 0.3 |  |


**C#CC(=C=C)/C(F)=C/N**

| product | barrier (kcal/mol) | reaction energy (kcal/mol) | kind |
|---|---|---|---|
| C#CC(C#C)=C(F)CN | 53.2 ± 0.6 | 5.5 ± 0.6 | [1,5] hydrogen shift |
| C#CC1=C(C)C1(F)C=N | 62.5 ± 0.6 | 7.4 ± 0.6 |  |
| C=C=C=C=C.NC#CF | 99.3 ± 0.7 | 68.0 ± 0.6 |  |